Lowest calculated barriers found (gas phase, electronic energies; reactants and products apart; ±0.8 kcal/mol)

Start: C/C=C/C(Cl)(CC)CNC

| product | reaction energy (kcal/mol) | barrier (kcal/mol) |
|---|---|---|
| C/C=C(/C=C/C)CNC.Cl | 17.3 | 50.7 |
| C=C.CC/C=C(/Cl)CNC | 30.2 | 67.6 |
| CC[C@@H]1CNC[C@@]1(Cl)CC | -15.9 | 95.9 |
| C/C=C/C(Cl)CC.C=NC | 20.6 | 101.5 |
| CC[C@@H]1CC[C@@]1(Cl)CNC | 4.5 | 102.7 |

Start: C=[N+](C)[O-].CP(C)/C=C/CCl

| product | reaction energy (kcal/mol) | barrier (kcal/mol) |
|---|---|---|
| CN1C[C@@H](P(C)C)[C@H](CCl)O1 | -32.2 | 13.5 |
| CN(CCl)OC/C=C/P(C)C | -14.8 | 37.8 |
| C=CC(ON(C)CCl)P(C)C | -14.0 | 40.8 |
| C=NC.CP(C)[C@@H]1O[C@H]1CCl | -18.6 | 46.4 |
| C=NC.COP(C)/C=C/CCl | -33.4 | 72.8 |